Computed reactions, easiest found (electronic energies, gas phase; relative to separate molecules; products apart, ions in contact; closed-shell steps only; from a machine-learned potential)

Reactions of C=NC(C)CS.[C]1C=NO1

| product | barrier (kcal/mol) | reaction energy (kcal/mol) |
|---|---|---|
| C=N[C@H](C)CS[C@@H]1C=NO1 | -0.3 ± 0.7 | -82.8 ± 0.7 |

* * *

Reactions of C=C=C1OC1=S.CC1NN=C1F

| product | barrier (kcal/mol) | reaction energy (kcal/mol) |
|---|---|---|
| C=C=C(C(=O)S)N1N=C(F)C1C | 1.5 ± 0.9 | -59.8 ± 0.8 |
| C=C[C@]1([C@@]2(F)N=N[C@H]2C)OC1=S | 27.3 ± 0.8 | -48.8 ± 0.8 |

* * *

Reactions of C=CC(=C/OC)/C=C/N

| product | barrier (kcal/mol) | reaction energy (kcal/mol) |
|---|---|---|
| C=CC1=C[C@H](N)[C@@H]1OC | 43.4 ± 0.6 | 11.1 ± 0.6 |
| C=C/C(=C/OC)CC=N | 64.2 ± 0.6 | -0.9 ± 0.6 |

* * *

Reactions of CS/N=C/N=O.CSCOOCl

| product | barrier (kcal/mol) | reaction energy (kcal/mol) |
|---|---|---|
| C=[S+]/N=C/N=O.CSC[O-].OCl | 40.7 ± 2.2 | 15.4 ± 2.2 |

* * *

Reactions of CCC1(C(C)=N)CO1

| product | barrier (kcal/mol) | reaction energy (kcal/mol) |
|---|---|---|
| CCC(C=O)C(C)=N | 57.5 ± 2.1 | -17.6 ± 0.6 |
| C/C=C(\CO)C(C)=N | 64.5 ± 0.6 | -12.1 ± 0.6 |
| CC/C(C=O)=C(\C)N | 92.2 ± 2.1 | -26.3 ± 0.6 |

* * *

Reactions of C=CCO/C(Cl)=C(\O)S

| product | barrier (kcal/mol) | reaction energy (kcal/mol) |
|---|---|---|
| C=CCC(O)(S)C(=O)Cl | 23.9 ± 0.7 | -29.1 ± 0.6 |
| O=C(S)C1(Cl)CCCO1 | 39.6 ± 0.6 | -39.2 ± 0.6 |
| C=CCOC(Cl)=C=S.O | 45.0 ± 0.7 | 24.0 ± 0.6 |

* * *

Reactions of C[S+]=C=C(N)[O-]

| product | barrier (kcal/mol) | reaction energy (kcal/mol) |
|---|---|---|
| CSC(N)=C=O | 22.1 ± 0.4 | -15.7 ± 0.4 |
| NC(=O)C1CS1 | 42.9 ± 2.0 | -44.2 ± 0.4 |
| CS[C]C(=N)O | 45.2 ± 0.4 | 12.8 ± 0.4 |
| CC(=S)C(N)=O | 46.6 ± 2.0 | -45.9 ± 0.4 |
| CSC1NC1=O | 47.1 ± 0.4 | -4.5 ± 0.4 |
| C.N=C([O-])C#[S+] | 60.1 ± 0.4 | 24.4 ± 0.4 |

* * *

Reactions of O=C1[C@H]2C(S)=C[C@@H]12

| product | barrier (kcal/mol) | reaction energy (kcal/mol) |
|---|---|---|
| O=C1C=CC(S)=C1 | 11.9 ± 2.1 | -52.4 ± 0.5 |
| SC1=CC=C1.[C-]#[O+] | 29.8 ± 0.5 | 12.9 ± 0.5 |
| [OH+]=C1[C@H]2C([S-])=C[C@@H]12 | 35.5 ± 0.5 | 33.3 ± 0.5 |
| O=C=C1C=C(S)C1 | 49.9 ± 0.6 | -20.4 ± 0.6 |

* * *

Reactions of C[C@H](O)O[C@H](C)CF

| product | barrier (kcal/mol) | reaction energy (kcal/mol) |
|---|---|---|
| CC(O)CF.CC=O | 45.3 ± 0.6 | 12.3 ± 0.6 |
| C=C(C)OC(C)O.F | 66.7 ± 0.6 | 8.0 ± 0.6 |
| C=COC(C)CF.O | 67.4 ± 0.6 | 21.3 ± 0.6 |
| C=CCF.CC(O)O | 71.0 ± 0.6 | 19.0 ± 0.6 |
| C/C=C/F.CC(O)O | 75.4 ± 0.6 | 16.6 ± 0.6 |
| CC[C@H](F)O[C@H](C)O | 85.3 ± 0.6 | -9.1 ± 0.6 |

* * *

Reactions of C=C1SCCC(=O)B1C

| product | barrier (kcal/mol) | reaction energy (kcal/mol) |
|---|---|---|
| C=C1SCCC12OB2C | 50.7 ± 0.7 | -11.4 ± 0.6 |
| C=[B-]1C(=O)CC[S+]=C1C | 53.7 ± 0.7 | 19.1 ± 0.7 |
| C=C1SCC=C(O)B1C | 62.0 ± 0.7 | 0.5 ± 0.6 |
| C#CB(C)C(=O)CCS | 81.3 ± 0.6 | 28.6 ± 0.6 |
| C=C1S[C@H]2C[C@@]2(O)B1C | 84.9 ± 0.6 | 13.2 ± 0.6 |

* * *

Reactions of COCN(C)P

| product | barrier (kcal/mol) | reaction energy (kcal/mol) |
|---|---|---|
| C=O.CN(C)P | 71.3 ± 0.4 | 14.5 ± 0.4 |

* * *

Reactions of C[C@H]1[C@@](C)(F)[C@@]1(C)F

| product | barrier (kcal/mol) | reaction energy (kcal/mol) |
|---|---|---|
| C/C=C(/C)C(C)(F)F | 55.8 ± 2.1 | -18.4 ± 0.6 |
| C=C1[C@H](C)[C@]1(C)F.F | 70.2 ± 0.6 | 22.8 ± 0.6 |